Lowest calculated barriers found (gas phase, no zero-point energy; products apart; from a machine-learned potential)

reaction, reaction energy, barrier (kcal/mol)
C[C@H]1[C@@H]2CO[C@]12N>>C=CC(C)C(N)=O  -47.4 ± 0.5  20.6 ± 0.5
C[C@H]1[C@@H]2CO[C@]12N>>C[C@@H]1C(=N)[C@H]1CO  -1.5 ± 0.5  52.5 ± 0.5
CC1=NC(=O)OCC1F>>C/C(=C\F)N=C=O.C=O  29.8 ± 0.6  48.3 ± 0.6
CC1=NC(=O)OCC1F>>C[C@H](N=C=O)[C@H](F)C=O  2.1 ± 0.6  61.2 ± 0.6
CC1=NC(=O)OCC1F>>C[C@H](N=C=O)[C@@H](F)C=O  1.3 ± 0.6  63.1 ± 0.6
CC1=NC(=O)OCC1F>>Cc1ccoc(=O)n1.F  -0.4 ± 0.6  64.2 ± 0.6
CC1=NC(=O)OCC1F>>C=C1NC(=O)OCC1F  -6.3 ± 0.6  66.0 ± 0.6
CC1=NC(=O)OCC1F>>C/C(N=C=O)=C(\F)CO  8.1 ± 0.6  67.5 ± 0.7
CC1=NC(=O)OCC1F>>C=C(N=C=O)C(F)CO  8.6 ± 0.6  68.9 ± 0.7
CC1=NC(=O)OCC1F>>C/C(=N/C=O)C(F)C=O  17.0 ± 0.6  74.6 ± 0.7
CC1=NC(=O)OCC1F>>C=C(F)/C(C)=N\C(=O)O  1.6 ± 0.6  84.8 ± 0.6
FC(F)(F)C1C=N1>>[C-]#[N+]CC(F)(F)F  -18.4 ± 0.5  45.8 ± 0.5
FC(F)(F)C1C=N1>>N#CCC(F)(F)F  -42.0 ± 0.5  47.4 ± 2.1
FC(F)(F)C1C=N1>>F/C=N/C=C(F)F  -6.7 ± 0.5  70.9 ± 0.5
FC(F)(F)C1C=N1>>FC1C=NC1(F)F  -3.2 ± 0.5  77.9 ± 0.5
FC(F)(F)C1C=N1>>F.FC(F)=C1C=N1  46.3 ± 0.5  89.2 ± 0.5